Addition, calculated reaction energy and barrier (electronic energies, gas phase; relative to separate molecules; closed-shell steps only; machine-learned potential)

(reaction energy, barrier; kJ/mol)
- C=CC=O.NO → O/C=C\CNO: -61 ± 2, 54 ± 2
- C=CC/C=C/C=O.S → C=CCC(S)/C=C\O: -45 ± 2, 88 ± 2
- C=P.NCc1ccco1 → CPNCc1ccco1: -137 ± 3, 109 ± 3
- NC(F)=C=C=O.OC[SiH2]O → N/C(F)=C/C(=O)O[SiH2]CO: -175 ± 3, 111 ± 3
- CN(C)C.O=C/C=C/[N+](=O)[O-] → CN(C)CC(/C=C\O)[N+](=O)[O-]: -82 ± 3, 133 ± 3
- C/C=C/C=O.C1=CCC=C1 → C=CC(C=O)C1CC=CC1: -57 ± 2, 149 ± 2
- C#C/C=C\C=O.CBC → C=C=CC(C=O)B(C)C: -140 ± 3, 153 ± 3
- CC#C/C=C/C=O.Cl → CC=C=CC(Cl)C=O: -34 ± 2, 162 ± 3
- NO.O=C/C=C/[SiH3] → O=CCC([SiH3])NO: -58 ± 2, 175 ± 2
- CO.O=C/C=C\Cc1ccccc1 → COC(CC=O)Cc1ccccc1: -72 ± 2, 177 ± 2
- Br.N#C/C=C\C=O → N#CC(Br)CC=O: -60 ± 2, 187 ± 9
- C=CC=O.CS → O/C=C\CCS: -59 ± 2, 200 ± 2
- C#CC/C=C/C=O.[SiH4] → C#CCCC([SiH3])C=O: -124 ± 2, 206 ± 2
- O=C/C=C/Br.c1ccncc1 → O=C/C=C(/Br)C1C=CCN=C1: 40 ± 3, 247 ± 3
- NCc1cccs1.c1ccoc1 → C1=CC(NCc2cccs2)CO1: -5 ± 4, 288 ± 4